Isomers, calculated energies in kcal/mol (electronic energies, gas phase; best shapes found; ±0.8 kcal/mol)

isomer,energy
CC1=CC(C)(C)S[C@@H](C)[C@H]1C,0
CC(=S)C(C)/C(C)=C\C(C)C,18
C=CC(C)/C(C)=C\C(C)(C)S,28